Easiest calculated reactions found for CC(C)CS(=O)(=O)Cl, by partner (gas phase, no zero-point energy; relative to separate molecules; products apart, ions in contact; closed-shell steps only; from a machine-learned potential)

- hydrazine → CC(C)CS(=O)(=O)NN.Cl (barrier 19.1 ± 0.7 kcal/mol, reaction energy -6.9 ± 0.7 kcal/mol)
- phosphoric acid → CC(C)C=S(=O)=O.O[P+](O)(O)O.[Cl-] (barrier 27.7 ± 1.0 kcal/mol, reaction energy 17.1 ± 0.9 kcal/mol)
- ozone → CC(C)C(OOO)S(=O)(=O)Cl (barrier 30.2 ± 2.2 kcal/mol, reaction energy -40.3 ± 0.8 kcal/mol)
- methanethiol → CSS(=O)(=O)CC(C)C.Cl (barrier 38.8 ± 0.7 kcal/mol, reaction energy -4.1 ± 0.7 kcal/mol)
- phosphaethene → CPOS(=O)(Cl)=CC(C)C (barrier 42.4 ± 0.8 kcal/mol, reaction energy 9.8 ± 0.7 kcal/mol)
- silane → CC(C)C[SH](=O)(Cl)O[SiH3] (barrier 43.3 ± 0.6 kcal/mol, reaction energy 16.6 ± 0.6 kcal/mol)
- ethanol → CC[OH+]S(=O)(=O)CC(C)C.[Cl-] (barrier 50.0 ± 0.8 kcal/mol, reaction energy 36.3 ± 0.8 kcal/mol)
- formic acid → CC(C)C=S(=O)(Cl)OC(O)O (barrier 50.5 ± 0.8 kcal/mol, reaction energy 45.8 ± 0.8 kcal/mol)
- 2-methoxybutadiene → C=C(OC)C(C)OS(=O)(Cl)=CC(C)C (barrier 54.7 ± 1.0 kcal/mol, reaction energy 32.6 ± 1.0 kcal/mol)
- hydrogen chloride → CC(C)CCl.O=S(O)Cl (barrier 59.2 ± 0.6 kcal/mol, reaction energy 4.2 ± 0.6 kcal/mol)